Ring closure (ring of 4), calculated (gas phase, electronic energies; closed-shell steps only; machine-learned potential, ±2 kJ/mol)

barrier, reaction energy in kJ/mol
O=C=C=C=NC=S>>O=C=C=C1N=CS1  81  59
C#CC(=C)N=O>>C#CC1=NOC1  149  -5
C=C=C(CCCO)C(=C)C>>C=C1CC(C)=C1CCCO  154  -27
C=C(CCl)C(F)=S>>FC1=C(CCl)CS1  160  37
C=CC(=C=CC(=C)O)CC>>C=C(O)/C=C1\CC=C1CC  166  -15
CC#CC(C)(N)[O-]>>CC1=[C-]C(C)(N)O1  177  81
C=C(C=C(C)C)B(C)C>>CB(C)C1=CC(C)(C)C1  182  27
C=C(/C=C/C)/C=N/C>>C/N=C/C1=CC(C)C1  185  44
C=CC1=C(P)NCC1>>PC12CC=C1CCN2  202  115
C=CC1=C(C)C(C)C(=S)C1=O>>C[C@H]1C(=S)C(=O)C2=CC[C@]21C  233  124